Calculated relative energies of isomers, kJ/mol (gas phase, electronic energies; best shapes found; from a machine-learned potential)

| isomer | energy |
|---|---|
| C=CC(=O)COC(C)(O)N=C | 0 |
| CC(=O)OCC1=CCCNO1 | 29 ± 3 |
| C=C(O)N1CCC=C(CO)O1 | 130 ± 3 |
| CC1(O)OCC2=CCCN1O2 | 133 ± 3 |
| CC1(O)OC=C2[CH-]CCN1[OH+]2 | 489 ± 3 |

---

| isomer | energy |
|---|---|
| O=S=NOC(=O)C#CN=S | 0 |
| O=C=C=C(N=S)SON=O | 70 ± 9 |
| O=C(C#CN=S)O[N+](=O)[S-] | 121 ± 9 |
| O=C=C=C=NSON1OS1 | 171 ± 9 |
| O=C(C#CN=S)ON1OS1 | 232 ± 9 |

---

| isomer | energy |
|---|---|
| C=C(C#N)C(=O)CCl | 0 |
| C=C=C=NC(=O)CCl | 161 ± 2 |
| C=C=C=N/C(O)=C\Cl | 217 ± 2 |
| C=C1[C]N=C(CCl)O1 | 259 ± 9 |
| ClCC1=NC#CCO1 | 313 ± 2 |

---

| isomer | energy |
|---|---|
| C=C1NCC/C1=N/C | 0 |
| C=NC1=C(C)NCC1 | 5 ± 2 |
| C/N=C1\CC=[NH+][C-]1C | 83 ± 2 |
| CC12CN=C1CCN2 | 87 ± 2 |
| C1C[C-]2[NH2+]CCC2=N1 | 149 ± 2 |
| C=N[C-]1CC[NH2+]C1=C | 212 ± 2 |